Calculated reactions, lowest barriers found (gas phase, no zero-point energy; reactants and products apart; from a machine-learned potential)

# C=C(Cl)CO.C[Si](C)(N)S

| product | barrier (kJ/mol) | reaction energy (kJ/mol) |
|---|---|---|
| C[Si](C)(S)NCC(Cl)CO | 214 ± 3 | -72 ± 3 |
| C[Si](C)(N)SCC(Cl)CO | 225 ± 9 | -95 ± 3 |
| C=C=CO.C[Si](C)(N)S.Cl | 370 ± 3 | 126 ± 3 |
| C[Si@@](N)(S)CC[C@@H](Cl)CO | 388 ± 3 | -98 ± 3 |

---

# CNC#CF.S=C=NC1CN1

| product | barrier (kJ/mol) | reaction energy (kJ/mol) |
|---|---|---|
| CN[C][C@@]1(F)S/C1=N/[C@H]1CN1 | 61 ± 3 | -41 ± 4 |

---

# O=NC1CC2=C1C2

| product | barrier (kJ/mol) | reaction energy (kJ/mol) |
|---|---|---|
| C=C1C/C1=C\N=O | 73 ± 2 | -217 ± 9 |
| O/N=C\CC1=C=C1 | 139 ± 2 | -163 ± 2 |